Computed reactions and their energies (gas phase, no zero-point energy; from a machine-learned potential, ±0.7 kcal/mol)

reactant: C=C1O[C@H](C)C[C@@H](C)N1C
product: C=CCC(C)N(C)C(C)=O
reaction energy: -9 kcal/mol

reactant: C=C1O[C@H](C)C[C@@H](C)N1C
product: C=CCC(C)O/C(C)=N/C
reaction energy: 5 kcal/mol

reactant: C=C1O[C@H](C)C[C@@H](C)N1C
product: C=CCC(C)OC(=C)NC
reaction energy: 16 kcal/mol

reactant: C=C1O[C@H](C)C[C@@H](C)N1C
product: CC1=[N+](C)[C-](C)CC(C)O1
reaction energy: 33 kcal/mol

reactant: C=C1O[C@H](C)C[C@@H](C)N1C
product: C#CN(C)[C@H](C)C[C@@H](C)O
reaction energy: 33 kcal/mol

reactant: C=CC1=C=CCCC1N
product: C=CC#CCCCC=N
reaction energy: -10 kcal/mol

reactant: C=CC1=C=CCCC1N
product: CC=C=C=CCCC=N
reaction energy: -1 kcal/mol

reactant: C=CC1=C=CCCC1N
product: C[C@H]1C2=C1[C@@H](N)CC=C2
reaction energy: 8 kcal/mol

reactant: C=CC1=C=CCCC1N
product: C=CC1=C[C@H]2CC[C@@H]1N2
reaction energy: -38 kcal/mol

reactant: C=CC1=C=CCCC1N
product: C=CC1=C2CCCC1N2
reaction energy: 14 kcal/mol